Lowest calculated barriers found (gas phase, electronic energies; reactants and products apart; closed-shell steps only; from a machine-learned potential)

product, barrier, reaction energy (eV)

# C=C=C([C@@H](C)N)[C@@H](O)F
C=C=C(C=O)C(C)N.F	1.76 ± 0.03	0.28 ± 0.03
# CNOC(N)CC(C)=O
CC(=O)/C=C/N.CNO	2.51 ± 0.03	0.66 ± 0.03
C=N.CC(=O)CC(N)O	2.64 ± 0.03	-0.79 ± 0.03
C=N.CC(=O)CC=O.N	3.11 ± 0.03	-0.13 ± 0.03
CNOC(N)/C=C(/C)O	3.20 ± 0.03	0.26 ± 0.03
# CC(O)(P)CO
CC(=P)CO.O	2.14 ± 0.02	0.55 ± 0.02
C=C(P)CO.O	2.90 ± 0.02	0.64 ± 0.02
CC(CO)=[PH2]O	2.96 ± 0.02	0.59 ± 0.02
C/C(P)=C\O.O	3.18 ± 0.02	0.35 ± 0.02
C.O=C(P)CO	3.92 ± 0.02	0.40 ± 0.02
CC(O)(P)C=O.[H][H]	4.04 ± 0.02	1.11 ± 0.02
CC(=O)P.CO	4.24 ± 0.02	0.64 ± 0.02
# CNCSC(=O)C(=N)F
C=NC.N=C(F)C(O)=S	1.01 ± 0.03	1.16 ± 0.03
CN1CSC(=O)C1=N.F	1.45 ± 0.03	-0.42 ± 0.03
CNCSC(=O)C#N.F	2.52 ± 0.03	0.45 ± 0.03
# COC1=C(C)SCC1C
COC1=C(C)[SH+]C[C-]1C	2.83 ± 0.03	2.51 ± 0.03
COC(C(C)=S)=C(C)C	3.20 ± 0.03	0.63 ± 0.03
C=C(C)C(OC)C(C)=S	3.45 ± 0.03	0.73 ± 0.03
C=C=C(OC)C(C)CS	4.19 ± 0.03	1.38 ± 0.03
# O=C1[C@@H](S)[C@@H]2O[C@H]12
O=C=CO/C=C/S	1.29 ± 0.02	0.10 ± 0.02
O[C@]12S[C@H]1[C@@H]1O[C@@H]12	1.67 ± 0.02	0.52 ± 0.02
OC1=COC1C=S	1.78 ± 0.02	0.40 ± 0.02
O[C][C@H]1O[C@H]1C=S	2.32 ± 0.02	1.93 ± 0.02
O=C1OC=CC1S	2.65 ± 0.09	-1.99 ± 0.02
O=C1C(S)=CC1O	2.71 ± 0.02	-0.89 ± 0.02
O=C[C@H]1O[C@H]1C=S	2.79 ± 0.02	-0.17 ± 0.02
# C#CC1(F)C=C1.CCC(S)CO
C=C(OCC(S)CC)C1(F)C=C1	3.47 ± 0.04	-1.57 ± 0.04
# C=CCC(C)(O)C(=C)N
C=C(N)C(C)=O.C=CC	1.76 ± 0.03	0.33 ± 0.03
C=C(N)[C@@]1(C)C[C@H](C)O1	2.88 ± 0.03	0.14 ± 0.03
C=CCC(=C)C(=C)N.O	3.05 ± 0.03	0.64 ± 0.03
# C=C(C)C(C)(OC)[SiH](C)C
C=O.CC(C)=C(C)[SiH](C)C	2.04 ± 0.03	0.33 ± 0.03
C=C(C)C(=C)[SiH](C)C.CO	2.71 ± 0.03	0.49 ± 0.03
C=C(C)C(C)=[Si](C)C.CO	3.20 ± 0.03	1.35 ± 0.03
C.C=[SiH]C(C)(OC)C(=C)C	4.12 ± 0.03	2.31 ± 0.03
C.C#CC(C)(OC)[SiH](C)C	5.28 ± 0.03	1.46 ± 0.03
# CN1[C@H](F)[C@@H]1O
CN(C=O)CF	2.02 ± 0.02	-1.53 ± 0.02
# C#C[C@@](C)(Cl)[C@](C)(Cl)NC
C#CC(C)(Cl)/C(C)=N/C.Cl	1.04 ± 0.03	0.61 ± 0.03
C#CC(C)(Cl)/C(C)=N\C.Cl	1.21 ± 0.03	0.86 ± 0.03
C#CC(=C)C(C)(Cl)NC.Cl	2.44 ± 0.03	0.63 ± 0.03
# C=NN(O)CC
C#[N+][N-]CC.O	1.96 ± 0.02	0.26 ± 0.02
C/N=N/O.C=C	2.27 ± 0.02	0.51 ± 0.02
C/N=N\O.C=C	2.31 ± 0.02	0.50 ± 0.02
C#N.CCNO	2.57 ± 0.02	-0.27 ± 0.02
C=NN=O.CC	4.55 ± 0.02	0.78 ± 0.02